Calculated reactions, lowest barriers found (gas phase, electronic energies; products apart; ±0.6 kcal/mol)

{
 "reactant": "C=C(C)C(CBr)N(C)[SiH3]",
 "reactions_kcal_mol": [
  {
   "product": "C=N[SiH3].CC(C)=CCBr",
   "barrier": 53.7,
   "reaction_energy": 17.2
  },
  {
   "product": "Br.C=C(C)C(=C)N(C)[SiH3]",
   "barrier": 56.1,
   "reaction_energy": 14.0,
   "type": "loss of hydrogen bromide"
  },
  {
   "product": "C=C(C)C(C)N(C)[SiH2]Br",
   "barrier": 70.1,
   "reaction_energy": -39.9
  },
  {
   "product": "Br.C=C1CCC1N(C)[SiH3]",
   "barrier": 83.2,
   "reaction_energy": 25.8,
   "type": "loss of hydrogen bromide"
  }
 ]
}